Calculated reaction path (gas phase, no zero-point energy; ±0.5 kcal/mol)

C=C(CCOC)NC → C/N=C(/C)CCOC ([1,3] hydrogen shift)

Reactant (Å):
C 0.49 -1.34 -1.66
C -0.12 -1.28 -0.47
C -0.25 -0.02 0.33
C 0.25 1.23 -0.35
O 0.04 2.31 0.53
C 0.47 3.52 -0.04
N -0.77 -2.39 0.08
C -0.68 -2.62 1.51
H 0.90 -0.47 -2.14
H 0.56 -2.28 -2.20
H -1.30 0.12 0.60
H 0.29 -0.13 1.28
H 1.31 1.14 -0.60
H -0.30 1.40 -1.29
H -0.08 3.74 -0.96
H 0.28 4.31 0.68
H 1.54 3.50 -0.27
H -0.57 -3.23 -0.45
H -1.18 -1.82 2.05
H 0.34 -2.70 1.88
H -1.20 -3.55 1.74

Transition state (Å), 58.8 kcal/mol above it:
C 0.54 -1.52 -1.59
C -0.09 -1.24 -0.33
C -0.08 -0.01 0.52
C 0.27 1.23 -0.28
O 0.21 2.33 0.60
C 0.52 3.54 -0.06
N -0.73 -2.35 0.00
C -1.09 -2.71 1.36
H 0.66 -0.73 -2.33
H 1.46 -2.10 -1.46
H -1.04 0.14 1.01
H 0.66 -0.13 1.31
H 1.27 1.14 -0.71
H -0.44 1.37 -1.11
H -0.19 3.73 -0.87
H 0.45 4.34 0.67
H 1.53 3.51 -0.48
H -0.33 -2.71 -1.16
H -1.48 -1.85 1.89
H -0.23 -3.10 1.91
H -1.86 -3.48 1.33

Product (Å), at -4.3 kcal/mol:
C 0.44 -1.50 -1.66
C -0.25 -1.43 -0.32
C 0.02 -0.22 0.55
C 0.41 1.04 -0.21
O 0.60 2.06 0.74
C 0.95 3.28 0.13
N -0.99 -2.41 0.02
C -1.64 -2.37 1.32
H 0.13 -0.68 -2.30
H 1.52 -1.43 -1.54
H -0.85 0.01 1.16
H 0.83 -0.46 1.25
H 1.33 0.89 -0.78
H -0.38 1.32 -0.92
H 0.17 3.62 -0.56
H 1.07 4.02 0.91
H 1.89 3.19 -0.43
H 0.19 -2.44 -2.13
H -2.39 -1.58 1.37
H -0.92 -2.20 2.13
H -2.13 -3.32 1.49

Changing bonds at start, saddle and product (Å; atoms numbered as listed): N7–H18 1.01, 1.28, 2.45; C1–H18 2.48, 1.54, 1.09


BC(C)OSCCl → BC(C)OCSCl

Reactant (Å):
B 1.58 -1.32 0.57
C 0.72 -0.25 -0.17
C 1.28 0.13 -1.53
O -0.65 -0.71 -0.29
S -1.76 0.47 -0.59
C -2.26 0.80 1.11
Cl -3.50 2.06 1.02
H 1.10 -2.33 0.97
H 2.73 -1.09 0.73
H 0.73 0.65 0.47
H 2.29 0.53 -1.43
H 0.66 0.89 -1.99
H 1.31 -0.74 -2.19
H -1.43 1.18 1.70
H -2.69 -0.08 1.56

Transition state (Å), 48.5 kcal/mol above it:
B 1.49 -1.07 0.78
C 0.67 -0.11 -0.12
C 1.24 -0.01 -1.54
O -0.71 -0.52 -0.22
S -1.90 0.87 -0.61
C -1.90 0.37 0.98
Cl -3.48 2.11 0.74
H 1.00 -2.02 1.30
H 2.65 -0.83 0.94
H 0.70 0.90 0.32
H 2.27 0.36 -1.50
H 0.64 0.68 -2.13
H 1.23 -0.98 -2.03
H -1.23 0.83 1.70
H -2.56 -0.41 1.31

Product (Å), at -4.3 kcal/mol:
B 1.66 -1.02 0.95
C 0.64 -0.18 0.11
C 1.11 -0.09 -1.35
O -0.69 -0.75 0.15
S -2.07 1.28 -0.82
C -1.68 0.12 0.56
Cl -3.29 2.53 0.21
H 1.34 -2.03 1.49
H 2.78 -0.62 1.03
H 0.61 0.84 0.52
H 2.11 0.32 -1.40
H 0.44 0.56 -1.91
H 1.11 -1.07 -1.81
H -1.40 0.73 1.42
H -2.57 -0.46 0.78

Changing bonds at start, saddle and product (Å; atoms numbered as listed): O4–S5 1.65, 1.87, 2.64; C6–Cl7 1.77, 2.36, 2.91; O4–C6 2.61, 1.91, 1.38; S5–Cl7 2.85, 2.42, 2.03